Computed reactions, easiest found (electronic energies, gas phase; reactants and products apart; ±0.7 kcal/mol)

**COC(=O)OCC(=O)O.S**

| product | barrier (kcal/mol) | reaction energy (kcal/mol) |
|---|---|---|
| COC(O)(S)OCC(=O)O | 39 | +14 |
| COC(=O)OCC(O)(O)S | 42 | +3 |
| CO.O=C(O)COC(=O)S | 49 | +10 |

**COC(=O)COC(=O)OC.S**

| product | barrier (kcal/mol) | reaction energy (kcal/mol) |
|---|---|---|
| COC(=O)OCC(O)(S)OC | 39 | +4 |
| COC(=O)COC(O)(S)OC | 40 | +13 |
| CO.COC(=O)OCC(=O)S | 48 | +12 |

**C#CCCOC(=O)OC.S**

| product | barrier (kcal/mol) | reaction energy (kcal/mol) |
|---|---|---|
| C#CCCOC(O)(S)OC | 39 | +12 |
| C#CCCOC(=O)S.CO | 49 | +9 |
| C=C(S)CCOC(=O)OC | 49 | -34 |

**COC(=O)OCCCl.S**

| product | barrier (kcal/mol) | reaction energy (kcal/mol) |
|---|---|---|
| COC(O)(S)OCCCl | 39 | +13 |
| CO.O=C(S)OCCCl | 48 | +9 |
| COC(=O)S.OCCCl | 50 | +6 |

**CCCOC(=O)OC.S**

| product | barrier (kcal/mol) | reaction energy (kcal/mol) |
|---|---|---|
| CCCOC(O)(S)OC | 38 | +13 |
| CCCO.COC(=O)S | 48 | +8 |
| CCCS.COC(=O)O | 73 | -5 |

**COC(=O)OCC(C)C.S**

| product | barrier (kcal/mol) | reaction energy (kcal/mol) |
|---|---|---|
| COC(O)(S)OCC(C)C | 37 | +13 |
| CC(C)COC(=O)S.CO | 48 | +9 |
| CC(C)COC(=O)O.CS | 72 | -7 |

**COC(=O)OC.S**

| product | barrier (kcal/mol) | reaction energy (kcal/mol) |
|---|---|---|
| COC(O)(S)OC | 38 | +13 |
| CO.COC(=O)S | 48 | +8 |

**BO.COCCOC(=O)OC**

| product | barrier (kcal/mol) | reaction energy (kcal/mol) |
|---|---|---|
| COCCOC(OC)OBO | 19 | -29 |
| COCCOC1=[O+]C[BH-](O)O1.[H][H] | 47 | +2 |
| BOC(=O)OCCOC.CO | 52 | +11 |
| BOC(=O)OC.COCCO | 53 | +8 |
| COCCOC(=O)O[BH2-][OH+]C | 59 | -12 |
| CCOC.COC(=O)OBO | 63 | -49 |